Calculated reactions (gas phase, no zero-point energy; relative to separate molecules)

Start: N=C[C@H](N)[C@@H](O)CNS

| product | barrier (eV) |
|---|---|
| N/C=C/N.O=CCNS | 1.62 ± 0.03 |
| N.N=C/C=C(/O)CNS | 3.00 ± 0.03 |
| N=C/C(N)=C\CNS.O | 3.02 ± 0.03 |
| N=CC(N)/C=C/NS.O | 3.33 ± 0.03 |
| CNS.N=CC(N)C=O | 3.66 ± 0.03 |


Start: C=C1NC1([SiH3])N=C=S

| product | barrier (eV) |
|---|---|
| C=C1N=C1[SiH3].N#CS | 1.34 ± 0.02 |
| N=C1CC(=S)N=C1[SiH3] | 1.65 ± 0.09 |
| N#CSCC1=C([SiH3])N1 | 1.79 ± 0.02 |
| C=C1N=C1[SiH3].N=C=S | 2.07 ± 0.02 |
| C=C1NC([SiH3])=NC1=S | 2.39 ± 0.02 |
| C=C=NC([SiH3])N=C=S | 2.40 ± 0.02 |
| C=C/N=C(\[SiH3])N=C=S | 2.87 ± 0.02 |


Start: CC(O)/C=C(/O)C(=N)F

| product | barrier (eV) |
|---|---|
| CC1C=C(O)C(=N)O1.F | 1.81 ± 0.03 |
| C/C(O)=C/C(O)=C(\N)F | 1.84 ± 0.03 |
| C[C@H]1C=C(O)[C@](N)(F)O1 | 2.10 ± 0.03 |
| C/C=C\C(=O)C(=N)F.O | 3.03 ± 0.03 |
| N/C(F)=C(/O)[C@H]1C[C@H]1O | 3.07 ± 0.09 |


Start: CBC1=CCN1.NC(N)=CC=O

| product | barrier (eV) |
|---|---|
| C[BH-](C1=CCN1)C(C=O)C(N)=[NH2+] | 0.59 ± 0.04 |


Start: C=C(S)OCC(=O)Cl

| product | barrier (eV) |
|---|---|
| O=C1COC(S)(Cl)C1 | 1.09 ± 0.02 |
| OC1(Cl)COC(=S)C1 | 1.68 ± 0.02 |
| C=C1OCC(O)(Cl)S1 | 1.76 ± 0.02 |
| C=C=S.O=C(Cl)CO | 1.78 ± 0.02 |
| CC(=S)OCC(=O)Cl | 1.99 ± 0.02 |


Start: NN1NC1=C=O.SCC12CN1C2

| product | barrier (eV) |
|---|---|
| NN1NC1(C=O)SCC12CN1C2 | 1.28 ± 0.09 |